Calculated relative energies of isomers, kcal/mol (gas phase, no zero-point energy; best shapes found; ±0.5 kcal/mol)

C=C1COCCC1C  0
C=C(CO)C1(C)CC1  17
CC1(C2(C)CO2)CC1  22

---

[O-]CC(Br)c1cccs1  0
OC[C-](Br)c1cccs1  5
OCC(Br)c1[c-]ccs1  9

---

OCC(Br)=C1C=C[N-]C=C1  0
[O-]CC(Br)c1ccncc1  2
OCC(Br)C1=C=C[N-]C=C1  15
OCC(Br)c1c[c-]ncc1  35

---

CC1(C)CCCC1(C)O  0
CCCC(C)(C)C(C)=O  3
CC(=O)CCCC(C)C  3
C=C(O)CCCC(C)C  15